Calculated barriers for different R in [R]CC(=O)C(C)=O (gas phase, no zero-point energy; closed-shell steps only; lowest routes found; from a machine-learned potential)

R = carboxymethyl: CC(=O)C(=O)CCC(=O)O → CC1(O)O/C1=C/CC(=O)O

barrier, eV
CC(=O)C(=O)Cc1cccs1 → CC1(O)O/C1=C/c1cccs1: 2.25 ± 0.03
CC(=O)C(=O)CB(O)O → CC1(O)O/C1=C/B(O)O: 2.25 ± 0.03
CC(=O)C(=O)CP(C)C → CP(C)/C=C1/OC1(C)O: 2.22 ± 0.03
C=C(C)CC(=O)C(C)=O → C=C(C)/C=C1/OC1(C)O: 2.51 ± 0.02
CC(=O)C(=O)CC#N → CC1(O)O/C1=C/C#N: 2.01 ± 0.02
CC(=O)C(=O)CCCO → CC1(O)O/C1=C/CCO: 2.53 ± 0.02
CC#CCC(=O)C(C)=O → CC#C/C=C1/OC1(C)O: 2.18 ± 0.02
CC(=O)C(=O)Cc1ccco1 → CC1(O)O/C1=C/c1ccco1: 2.19 ± 0.02
CC(=O)C(=O)Cc1ccncc1 → CC1(O)O/C1=C/c1ccncc1: 2.26 ± 0.04
CC(=O)C(=O)CN(C)C → CN(C)/C=C1/OC1(C)O: 2.38 ± 0.03
CC(=O)C(=O)CBr → CC1(O)O/C1=C/Br: 2.38 ± 0.02
C=CCC(=O)C(C)=O → C=C/C=C1/OC1(C)O: 2.48 ± 0.01
CC(=O)C(=O)CCC(=O)O → CC1(O)O/C1=C/CC(=O)O: 2.56 ± 0.02